Calculated relative energies of isomers, kcal/mol (electronic energies, gas phase; best shapes found; ±0.6 kcal/mol)

isomer,energy
C=CC=C=NC(Cl)CC,0
C=CC#CNC(Cl)CC,10
CC=C=C=NC(Cl)CC,11
C=C[C@H]1[C]N[C@@H](Cl)CC1,14